Lowest calculated barriers found (gas phase, no zero-point energy; relative to separate molecules)

C=CC(=C)OC.N#CCC(=O)O
* C=C(OC)C(C)N=C=CC(=O)O, activation energy 37.8 ± 0.8 kcal/mol, ΔE = -1.0 ± 0.8 kcal/mol  (addition)
* C=CC(CN=C=CC(=O)O)OC, activation energy 52.0 ± 0.9 kcal/mol, ΔE = 6.9 ± 0.8 kcal/mol  (addition)
* C=CC(CO/C(O)=C\C#N)OC, activation energy 55.9 ± 0.8 kcal/mol, ΔE = 13.4 ± 0.8 kcal/mol  (addition)
* C=C[C@H](C[C@@H](C#N)C(=O)O)OC, activation energy 72.3 ± 0.9 kcal/mol, ΔE = -17.8 ± 0.8 kcal/mol  (addition)


C=CC(=C)OC.N#CCc1ccc(F)cc1
* CO/C(C)=C/CC(C#N)c1ccc(F)cc1, activation energy 40.5 ± 2.3 kcal/mol, ΔE = -24.2 ± 1.1 kcal/mol  (addition)
* C=C(CCN=C=Cc1ccc(F)cc1)OC, activation energy 43.9 ± 1.1 kcal/mol, ΔE = 4.7 ± 1.1 kcal/mol  (addition)